Easiest reactions found, calculated (gas phase, no zero-point energy; products apart; closed-shell steps only)

# C#CCCC(=O)C(=O)Cc1ccco1
  O=C1CC=C=CC1(O)Cc1ccco1   activation energy 56 ± 1 kcal/mol, ΔE +11 ± 1 kcal/mol

# CSCC(=O)C(=O)CCO
  C=C(O)C(=O)CSC.C=O   activation energy 40 ± 1 kcal/mol, ΔE +24 ± 1 kcal/mol
  CSCC1(O)OCCC1=O   activation energy 42 ± 1 kcal/mol, ΔE -7 ± 1 kcal/mol
  C/[S+]=C\C([O-])=C(/O)CCO   activation energy 52 ± 1 kcal/mol, ΔE +33 ± 2 kcal/mol
  C=CC(=O)C(=O)CSC.O   activation energy 55 ± 1 kcal/mol, ΔE +12 ± 1 kcal/mol
  C[S+]1[CH-]C1(O)C(=O)CCO   activation energy 72 ± 1 kcal/mol, ΔE +54 ± 1 kcal/mol
  CSCC(=O)/C(O)=C/CO   activation energy 75 ± 1 kcal/mol, ΔE +3 ± 1 kcal/mol

# CC(=O)C(=O)C[N+](=O)[O-]
  CC1(O)O[N+]([O-])=CC1=O   activation energy 43 ± 1 kcal/mol, ΔE +1 ± 1 kcal/mol
  C=[N+]([O-])OC(=O)C(C)=O   activation energy 48 ± 1 kcal/mol, ΔE +13 ± 1 kcal/mol
  C=[N+]([O-])OC(C)=O.[C-]#[O+]   activation energy 56 ± 1 kcal/mol, ΔE +9 ± 1 kcal/mol
  CC(=O)C(=O)/C=[N+](/[O-])O   activation energy 57 ± 1 kcal/mol, ΔE +3 ± 1 kcal/mol
  CC(=O)C(=O)/C=[N+](\[O-])O   activation energy 59 ± 1 kcal/mol, ΔE +11 ± 1 kcal/mol
  C=C1O[N+]([O-])(O)CC1=O   activation energy 60 ± 1 kcal/mol, ΔE +46 ± 1 kcal/mol
  CC(=O)C(=O)CON=O   activation energy 66 ± 1 kcal/mol, ΔE +1 ± 1 kcal/mol
  C=C=O.CC(=O)ON=O   activation energy 73 ± 1 kcal/mol, ΔE +10 ± 1 kcal/mol

# CC(=O)C(=O)CCO
  C=C(O)C(C)=O.C=O   activation energy 40 ± 1 kcal/mol, ΔE +23 ± 1 kcal/mol
  CC1(O)OCCC1=O   activation energy 41 ± 1 kcal/mol, ΔE -4 ± 1 kcal/mol
  CC(=O)C1(O)CCO1   activation energy 53 ± 1 kcal/mol, ΔE +12 ± 1 kcal/mol
  CC(=O)/C(O)=C/CO   activation energy 55 ± 1 kcal/mol, ΔE +3 ± 1 kcal/mol
  CC(=O)C(O)CC=O   activation energy 58 ± 1 kcal/mol, ΔE 0 ± 1 kcal/mol
  CC1(O)O/C1=C/CO   activation energy 59 ± 1 kcal/mol, ΔE +37 ± 1 kcal/mol
  C=CC(=O)C(C)=O.O   activation energy 60 ± 1 kcal/mol, ΔE +13 ± 1 kcal/mol
  C=C(O)C(=O)CCO   activation energy 74 ± 1 kcal/mol, ΔE +4 ± 1 kcal/mol
  CC(=O)/C(O)=C\CO   activation energy 74 ± 1 kcal/mol, ΔE +9 ± 1 kcal/mol
  C.O=C1CCOC1=O   activation energy 79 ± 1 kcal/mol, ΔE +3 ± 1 kcal/mol
  CC(=O)OCCC=O   activation energy 81 ± 1 kcal/mol, ΔE -9 ± 1 kcal/mol
  C=O.CC(=O)C(C)=O   activation energy 93 ± 1 kcal/mol, ΔE +20 ± 1 kcal/mol

# CC(C)(C)CC(=O)C(=O)CS
  CC(C)(C)CC1(O)SCC1=O   activation energy 35 ± 1 kcal/mol, ΔE +4 ± 1 kcal/mol
  CC(C)(C)CC=O.O=C1CS1   activation energy 63 ± 1 kcal/mol, ΔE +29 ± 1 kcal/mol
  C=S.CC(C)(C)CC(=O)C=O   activation energy 117 ± 1 kcal/mol, ΔE +33 ± 1 kcal/mol

# CC(=O)CC(=O)C(=O)CC1CC1
  CC1=CC(=O)C(O)(CC2CC2)O1   activation energy 44 ± 1 kcal/mol, ΔE -3 ± 1 kcal/mol
  C/C(O)=C\C(=O)C(=O)CC1CC1   activation energy 60 ± 1 kcal/mol, ΔE +7 ± 1 kcal/mol
  C=C(O)CC(=O)C(=O)CC1CC1   activation energy 72 ± 1 kcal/mol, ΔE +12 ± 1 kcal/mol
  C=CCCC(=O)C(=O)CC(C)=O   activation energy 72 ± 2 kcal/mol, ΔE -6 ± 1 kcal/mol

# CC(=O)CC(=O)C(=O)CS
  CC(=O)CC1(O)SCC1=O   activation energy 37 ± 1 kcal/mol, ΔE +3 ± 1 kcal/mol
  CC(=O)CC(=O)C1(O)CS1   activation energy 43 ± 1 kcal/mol, ΔE +3 ± 1 kcal/mol
  CC1(O)CC(=O)/C(=C/S)O1   activation energy 45 ± 1 kcal/mol, ΔE -3 ± 1 kcal/mol
  C=C1CC(=O)C(O)(CS)O1   activation energy 48 ± 1 kcal/mol, ΔE +7 ± 1 kcal/mol
  CC(=O)C/C(O)=C(\O)C=S   activation energy 51 ± 1 kcal/mol, ΔE +4 ± 1 kcal/mol
  C/C(O)=C\C(=O)C(=O)CS   activation energy 57 ± 1 kcal/mol, ΔE +4 ± 1 kcal/mol
  CC(=O)CC=O.O=C1CS1   activation energy 65 ± 1 kcal/mol, ΔE +30 ± 1 kcal/mol
  CC(=O)/C=C(/O)C(=O)CS   activation energy 66 ± 1 kcal/mol, ΔE +6 ± 1 kcal/mol
  C=S.CC(=O)CC(=O)C=O   activation energy 70 ± 1 kcal/mol, ΔE +33 ± 1 kcal/mol
  C=C(O)CC(=O)C(=O)CS   activation energy 72 ± 1 kcal/mol, ΔE +12 ± 1 kcal/mol

# COCCC(=O)C(=O)CC(C)C
  COCCC1(O)O/C1=C/C(C)C   activation energy 59 ± 1 kcal/mol, ΔE +34 ± 1 kcal/mol
  COCCC(=O)/C(O)=C/C(C)C   activation energy 74 ± 1 kcal/mol, ΔE +4 ± 1 kcal/mol
  C.C/C=C/C(=O)C(=O)CCOC   activation energy 97 ± 1 kcal/mol, ΔE +19 ± 1 kcal/mol